Calculated relative energies of isomers, kcal/mol (electronic energies, gas phase; best shapes found; from a machine-learned potential, ±0.6 kcal/mol)

| isomer | energy |
|---|---|
| C[C@]1(O)CSS[C@@H]1Br | 0 |
| CC(=O)CSSCBr | 6 |
| CC(=O)CSCSBr | 10 |
| C/C(O)=C\SSCBr | 13 |
| C=C(O)CSSCBr | 16 |

| isomer | energy |
|---|---|
| CCSSCc1ccc(C(F)(F)F)cc1 | 0 |
| CCSSC[C@@]12[C@H]3[C@@H]1C(C(F)(F)F)=C[C@H]32 | 72 |
| CCSSCC1=C=CC(C(F)(F)F)=CC1 | 75 |

| isomer | energy |
|---|---|
| C=C(O)C(=C)OC=O | 0 |
| C=C1OCOCC1=O | 4 |
| C=C1OCOC=C1O | 10 |
| C#CC(=O)COCO | 34 |
| C1OCC2=C(CO2)O1 | 46 |

| isomer | energy |
|---|---|
| FC(F)(F)OC1CSC[NH2+]1 | 0 |
| FC(F)(F)OC1C[NH2+]CS1 | 2 |
| NC[S+]1CC1OC(F)(F)F | 24 |